Computed reactions, easiest found (electronic energies, gas phase; products apart; closed-shell steps only; from a machine-learned potential)

reactant: C=C=C(/C=C/C)C(=C)O
product: C=C1CC(O)=C1/C=C/C
barrier: 137 ± 2 kJ/mol
reaction energy: -36 ± 2 kJ/mol

reactant: C=C=C(/C=C/C)C(=C)O
product: C#CC(/C=C/C)=C(\C)O
barrier: 207 ± 2 kJ/mol
reaction energy: -16 ± 2 kJ/mol

reactant: C=C=C(/C=C/C)C(=C)O
product: C=C=C(/C=C/C)C(C)=O
barrier: 235 ± 2 kJ/mol
reaction energy: -53 ± 2 kJ/mol

reactant: C=C=C(/C=C/C)C(=C)O
product: C=CC1C(C)=C1C(=C)O
barrier: 259 ± 2 kJ/mol
reaction energy: +66 ± 2 kJ/mol

reactant: C=C=C(/C=C/C)C(=C)O
product: C=C=C1[C@H](C=C)[C@]1(C)O
barrier: 291 ± 2 kJ/mol
reaction energy: +100 ± 2 kJ/mol

* * *

reactant: CNPC(C)CN
product: CC(=P)CN.CN
barrier: 256 ± 2 kJ/mol
reaction energy: +112 ± 2 kJ/mol

reactant: CNPC(C)CN
product: C=C(C)PNC.N
barrier: 283 ± 2 kJ/mol
reaction energy: +48 ± 2 kJ/mol

reactant: CNPC(C)CN
product: C=CC.CNPN
barrier: 312 ± 2 kJ/mol
reaction energy: +35 ± 2 kJ/mol

reactant: CNPC(C)CN
product: C/C=P/NC.CN
barrier: 331 ± 9 kJ/mol
reaction energy: +80 ± 2 kJ/mol

reactant: CNPC(C)CN
product: C.CN/P=C/CN
barrier: 377 ± 9 kJ/mol
reaction energy: +60 ± 2 kJ/mol

reactant: CNPC(C)CN
product: C.CN/P=C\CN
barrier: 379 ± 9 kJ/mol
reaction energy: +55 ± 2 kJ/mol

reactant: CNPC(C)CN
product: C=N.CCPNC
barrier: 435 ± 2 kJ/mol
reaction energy: +91 ± 2 kJ/mol